Computed reactant, transition state and product (electronic energies, gas phase; machine-learned potential, ±0.3 kcal/mol)

C=C(C)C1CC1(O)O → CC(C)=CCC(=O)O

Reactant (Å):
C 1.449 -0.891 -0.992
C 0.827 0.262 -0.730
C 0.808 1.389 -1.723
C 0.079 0.535 0.522
C 0.185 -0.334 1.777
C -1.059 -0.333 0.976
O -1.349 -1.513 0.319
O -2.175 0.362 1.427
H 1.456 -1.712 -0.289
H 1.958 -1.039 -1.933
H -0.218 1.652 -1.989
H 1.264 2.284 -1.296
H 1.346 1.125 -2.630
H -0.092 1.583 0.728
H 0.808 -1.214 1.712
H 0.178 0.184 2.723
H -1.715 -1.291 -0.542
H -2.632 -0.212 2.048

Transition state (Å), 23.4 kcal/mol above it:
C 0.927 -0.988 -1.123
C 0.756 0.310 -0.649
C 0.696 1.440 -1.645
C 0.394 0.607 0.663
C 0.149 -0.438 1.726
C -1.137 -0.578 1.042
O -1.336 -1.437 0.104
O -2.244 0.096 1.423
H 1.247 -1.775 -0.447
H 1.186 -1.133 -2.161
H -0.298 1.491 -2.093
H 0.895 2.396 -1.166
H 1.417 1.294 -2.446
H 0.145 1.625 0.921
H 0.775 -1.323 1.673
H 0.109 -0.033 2.733
H -0.525 -1.353 -0.632
H -2.036 0.641 2.186

Product (Å), at -35.0 kcal/mol:
C 0.553 -0.622 -1.412
C 0.583 0.569 -0.501
C 0.883 1.876 -1.173
C 0.365 0.499 0.820
C 0.042 -0.756 1.580
C -1.407 -1.233 1.502
O -1.808 -2.182 2.112
O -2.224 -0.532 0.694
H 0.382 -1.559 -0.888
H 1.495 -0.700 -1.958
H 0.171 2.066 -1.979
H 0.850 2.708 -0.473
H 1.874 1.846 -1.629
H 0.399 1.418 1.393
H 0.644 -1.600 1.245
H 0.260 -0.635 2.640
H -0.235 -0.507 -2.158
H -1.708 0.181 0.295

Changing bonds at start, saddle and product (Å; atoms numbered as listed): C4-C6 1.50, 1.97, 2.57; O7-H17 0.96, 1.10, 4.85; C1-H17 3.22, 1.58, 1.09